Calculated reactions (gas phase, electronic energies; ±3 kJ/mol)

reaction, barrier (kJ/mol)
C=C(/C=C/C)C(O)(P)[SiH2]O>>C=C(/C=C/C)C(=P)[SiH2]O.O,216
C=C(/C=C/C)C(O)(P)[SiH2]O>>C=C1C[C@H](C)O[SiH2][C@]1(O)P,267
C=C(/C=C/C)C(O)(P)[SiH2]O>>C=C(/C=C/C)C(O)=P.O[SiH3],267